Calculated reaction path (gas phase, no zero-point energy; from a machine-learned potential, ±0.8 kcal/mol)

C=C(C)c1ccccn1.[CH2-]C#N → C/C(CCC#N)=C1\C=CC=C[N-]1 (addition)

Start (Å)
C 3.218 -1.290 1.064
C 3.127 -2.540 0.468
C 1.990 -2.811 -0.286
N 0.990 -1.954 -0.470
C 1.071 -0.740 0.107
C 2.186 -0.385 0.880
C -0.046 0.212 -0.090
C 0.105 1.606 0.448
C -1.170 -0.175 -0.709
H 4.079 -1.023 1.663
H 3.904 -3.283 0.579
H 1.878 -3.774 -0.772
H 2.234 0.595 1.331
H 1.017 2.078 0.071
H -0.744 2.221 0.144
H 0.169 1.603 1.540
H -2.007 0.504 -0.827
H -1.262 -1.186 -1.077
C -4.438 1.743 -0.758
C -3.409 2.670 -0.806
N -2.477 3.395 -0.831
H -4.909 1.470 -1.693
H -5.067 1.746 0.122

Saddle point (Å), 4.9 kcal/mol above the start
C 2.499 -1.314 1.419
C 2.242 -2.579 0.898
C 1.293 -2.664 -0.118
N 0.624 -1.635 -0.620
C 0.868 -0.395 -0.123
C 1.819 -0.223 0.910
C 0.129 0.729 -0.654
C 0.431 2.106 -0.133
C -0.951 0.536 -1.461
H 3.215 -1.181 2.219
H 2.744 -3.463 1.261
H 1.060 -3.631 -0.555
H 1.998 0.763 1.314
H 1.486 2.373 -0.245
H -0.170 2.840 -0.667
H 0.182 2.204 0.930
H -1.460 1.381 -1.903
H -1.176 -0.446 -1.842
C -3.054 0.496 -0.075
C -3.426 1.819 -0.310
N -3.652 2.941 -0.587
H -3.743 -0.271 -0.405
H -2.522 0.294 0.845

Product (Å), -21.0 kcal/mol from the start
C 2.285 -1.024 1.709
C 1.873 -2.347 1.436
C 0.842 -2.492 0.514
N 0.222 -1.514 -0.138
C 0.640 -0.201 0.094
C 1.691 0.027 1.066
C 0.040 0.826 -0.601
C 0.435 2.257 -0.369
C -1.037 0.497 -1.584
H 3.071 -0.834 2.432
H 2.311 -3.205 1.925
H 0.478 -3.494 0.289
H 2.002 1.041 1.281
H 1.509 2.430 -0.518
H -0.095 2.917 -1.061
H 0.203 2.616 0.643
H -1.237 1.347 -2.241
H -0.741 -0.353 -2.208
C -2.357 0.063 -0.913
C -2.985 1.152 -0.167
N -3.507 2.027 0.384
H -3.087 -0.298 -1.644
H -2.117 -0.755 -0.232

Changing bonds at start, saddle and product (Å; atoms numbered as listed): C9-C19 3.79, 2.52, 1.54